Computed reactions, easiest found (gas phase, electronic energies; products apart, ions in contact; closed-shell steps only; from a machine-learned potential)

CC(=O)NC(C#N)CCF
  CC(=O)/N=C/CCF.[C-]#[NH+]   activation energy 63.2 ± 0.7 kcal/mol; reaction energy 46.6 ± 0.7 kcal/mol
  C=CC(C#N)NC(C)=O.F   activation energy 63.4 ± 0.7 kcal/mol; reaction energy 14.5 ± 0.7 kcal/mol  (loss of hydrogen fluoride)
  C=C(O)NC(C#N)CCF   activation energy 68.5 ± 0.7 kcal/mol; reaction energy 24.1 ± 0.7 kcal/mol  ([1,3] hydrogen shift)
  C[C@]1(O)N[C@H](C#N)C[C@H]1F   activation energy 81.4 ± 0.7 kcal/mol; reaction energy 5.6 ± 0.7 kcal/mol
  C.N#CC(CCF)N=C=O   activation energy 85.0 ± 0.7 kcal/mol; reaction energy 17.3 ± 0.7 kcal/mol  (loss of methane)
  C=C1NC(CCF)C(=N)O1   activation energy 85.4 ± 0.7 kcal/mol; reaction energy 18.2 ± 0.7 kcal/mol
  CC(=O)/N=C/C#N.CCF   activation energy 106.5 ± 0.7 kcal/mol; reaction energy 32.1 ± 0.7 kcal/mol
  CC(=O)/N=C\C#N.CCF   activation energy 109.2 ± 0.7 kcal/mol; reaction energy 32.9 ± 0.7 kcal/mol

N#Cc1ccc(COS(=O)(=O)[O-])cc1
  C=O.N#Cc1ccc(OS(=O)[O-])cc1   activation energy 111.1 ± 2.2 kcal/mol; reaction energy 24.9 ± 1.0 kcal/mol  (loss of formaldehyde)
  N#CC1=CC2=C(C=C1)C2.O=S(=O)([O-])O   activation energy 134.2 ± 1.0 kcal/mol; reaction energy 58.3 ± 1.0 kcal/mol

CCOC/N=C(/C)Cl
  C/C=N/COC(C)Cl   activation energy 51.0 ± 0.6 kcal/mol; reaction energy 1.4 ± 0.6 kcal/mol

N#CC(CCl)C(=O)O
  N=C=CCCl.O=C=O   activation energy 46.5 ± 0.6 kcal/mol; reaction energy 15.3 ± 0.6 kcal/mol  (loss of carbon dioxide)
  C=C(C#N)C(=O)O.Cl   activation energy 61.3 ± 0.6 kcal/mol; reaction energy 13.9 ± 0.6 kcal/mol  (loss of hydrogen chloride)
  N#CC(CCl)=C(O)O   activation energy 67.2 ± 0.6 kcal/mol; reaction energy 13.3 ± 0.6 kcal/mol  ([1,3] hydrogen shift)
  N#CC(=C=O)CCl.O   activation energy 76.3 ± 0.6 kcal/mol; reaction energy 34.6 ± 0.6 kcal/mol  (loss of water)
  N=C=C(CCl)C(=O)O   activation energy 81.9 ± 0.6 kcal/mol; reaction energy 16.6 ± 0.6 kcal/mol
  N#CCC(Cl)C(=O)O   activation energy 87.1 ± 0.6 kcal/mol; reaction energy -1.5 ± 0.6 kcal/mol